Lowest calculated barriers found (gas phase, electronic energies; reactants and products apart; from a machine-learned potential)

Reactant: C=C[C@H]1NC(=O)[C@@]1(C)N
Product: C=C/C=[NH+]\C([O-])=C(/C)N
Barrier: 192 ± 9 kJ/mol
Reaction energy: 118 ± 9 kJ/mol

Reactant: C=C[C@H]1NC(=O)[C@@]1(C)N
Product: C=C[C@H]1N=C(O)[C@@]1(C)N
Barrier: 275 ± 3 kJ/mol
Reaction energy: 69 ± 3 kJ/mol

Reactant: C=C[C@H]1NC(=O)[C@@]1(C)N
Product: C=C[C@H]1N(C=O)[C@@]1(C)N
Barrier: 387 ± 3 kJ/mol
Reaction energy: 73 ± 3 kJ/mol


Reactant: C[C@]12CN[C@H]1C=CC=C2Cl
Product: C/C1=C(Cl)/C=C\C=C/NC1
Barrier: 114 ± 3 kJ/mol
Reaction energy: -19 ± 3 kJ/mol

Reactant: C[C@]12CN[C@H]1C=CC=C2Cl
Product: C=N.Cc1ccccc1Cl
Barrier: 188 ± 9 kJ/mol
Reaction energy: -77 ± 3 kJ/mol

Reactant: C[C@]12CN[C@H]1C=CC=C2Cl
Product: Cl[C@]12C=CC[C@@H]3NC[C@@]31C2
Barrier: 326 ± 3 kJ/mol
Reaction energy: 63 ± 3 kJ/mol


Reactant: OC1=C(F)CCON1
Product: C=C(F)C(=N)O.C=O
Barrier: 101 ± 2 kJ/mol
Reaction energy: -87 ± 2 kJ/mol

Reactant: OC1=C(F)CCON1
Product: [O-]C1=C(F)CCO[NH2+]1
Barrier: 188 ± 2 kJ/mol
Reaction energy: 92 ± 2 kJ/mol


Reactant: C=C(O)COC.CC1=NSOC1
Product: COCC(=O)CC1(C)COSN1
Barrier: 111 ± 4 kJ/mol
Reaction energy: -78 ± 4 kJ/mol

Reactant: C=C(O)COC.CC1=NSOC1
Product: COCC(=O)CN1SOCC1C
Barrier: 179 ± 4 kJ/mol
Reaction energy: -51 ± 4 kJ/mol


Reactant: OCNC1=CON1
Product: N=C(C=O)NCO
Barrier: 79 ± 9 kJ/mol
Reaction energy: -303 ± 2 kJ/mol

Reactant: OCNC1=CON1
Product: C=O.N=C1CON1
Barrier: 149 ± 2 kJ/mol
Reaction energy: 35 ± 2 kJ/mol

Reactant: OCNC1=CON1
Product: C=O.NC1=CON1
Barrier: 214 ± 2 kJ/mol
Reaction energy: 83 ± 2 kJ/mol

Reactant: OCNC1=CON1
Product: OCNC1[C]ON1
Barrier: 253 ± 2 kJ/mol
Reaction energy: 165 ± 2 kJ/mol


Reactant: C=NSN
Product: C#N.NS
Barrier: 207 ± 1 kJ/mol
Reaction energy: 18 ± 1 kJ/mol

Reactant: C=NSN
Product: C=N.N=S
Barrier: 217 ± 1 kJ/mol
Reaction energy: 158 ± 8 kJ/mol

Reactant: C=NSN
Product: CN=S=N
Barrier: 352 ± 8 kJ/mol
Reaction energy: 34 ± 1 kJ/mol


Reactant: CO[C@](O)(F)[C@@H]1CCO1
Product: COC(=O)C1CCO1.F
Barrier: 151 ± 3 kJ/mol
Reaction energy: 9 ± 3 kJ/mol

Reactant: CO[C@](O)(F)[C@@H]1CCO1
Product: CO.O=C(F)C1CCO1
Barrier: 181 ± 3 kJ/mol
Reaction energy: 54 ± 3 kJ/mol

Reactant: CO[C@](O)(F)[C@@H]1CCO1
Product: CO/C(O)=C1\CCO1.F
Barrier: 211 ± 3 kJ/mol
Reaction energy: 130 ± 3 kJ/mol

Reactant: CO[C@](O)(F)[C@@H]1CCO1
Product: C=CC(O)(F)OC.C=O
Barrier: 296 ± 9 kJ/mol
Reaction energy: 61 ± 3 kJ/mol

Reactant: CO[C@](O)(F)[C@@H]1CCO1
Product: C=C.COC(O)(F)C=O
Barrier: 307 ± 3 kJ/mol
Reaction energy: 45 ± 3 kJ/mol

Reactant: CO[C@](O)(F)[C@@H]1CCO1
Product: CF.O=C(O)C1CCO1
Barrier: 313 ± 3 kJ/mol
Reaction energy: 16 ± 3 kJ/mol


Reactant: CCCC1=C[C@H]2C[C@@H]1SN2
Product: CCCC1=CCC2C1[NH+]2[S-]
Barrier: 143 ± 3 kJ/mol
Reaction energy: 115 ± 3 kJ/mol

Reactant: CCCC1=C[C@H]2C[C@@H]1SN2
Product: C=C/C(=C\C=[NH+]/[S-])CCC
Barrier: 185 ± 3 kJ/mol
Reaction energy: 69 ± 3 kJ/mol

Reactant: CCCC1=C[C@H]2C[C@@H]1SN2
Product: CCC[C@]12C=C[C@H](C1)NS2
Barrier: 335 ± 3 kJ/mol
Reaction energy: 2 ± 3 kJ/mol

Reactant: CCCC1=C[C@H]2C[C@@H]1SN2
Product: C1C[C@@H]2[C@@H](C1)[C@@H]1C[C@H]2NS1
Barrier: 444 ± 3 kJ/mol
Reaction energy: 2 ± 3 kJ/mol